Easiest reactions found, calculated (gas phase, electronic energies; products apart; machine-learned potential, ±3 kJ/mol)

reactant: CCC(N)OC(C)=C=CF
product: CC(=O)/C=C\F.CCC=N
barrier: 129 kJ/mol
reaction energy: -22 kJ/mol

reactant: CCC(N)OC(C)=C=CF
product: C/C=C\N.CC(=O)/C=C/F
barrier: 152 kJ/mol
reaction energy: -27 kJ/mol

reactant: CCC(N)OC(C)=C=CF
product: C/C=C/N.CC(=O)/C=C/F
barrier: 155 kJ/mol
reaction energy: -26 kJ/mol

reactant: CCC(N)OC(C)=C=CF
product: CCC(N)/C(=C\F)C(C)=O
barrier: 161 kJ/mol
reaction energy: -120 kJ/mol

reactant: CCC(N)OC(C)=C=CF
product: CC(O)=C=CF.CCC=N
barrier: 206 kJ/mol
reaction energy: +76 kJ/mol

reactant: CCC(N)OC(C)=C=CF
product: C/C=C/N.CC(O)=C=CF
barrier: 368 kJ/mol
reaction energy: +85 kJ/mol